Calculated start, saddle point and product (gas phase, no zero-point energy; ±0.6 kcal/mol)

CC#C/C([SiH3])=C(\C)OC → C=C(OC)C([SiH3])=C=CC ([1,5] hydrogen shift)

21
reactant, positions in Å
C -1.00 2.56 2.99
C -0.43 1.73 1.94
C 0.03 1.02 1.06
C 0.65 0.23 0.06
Si 2.47 0.43 -0.31
C -0.06 -0.67 -0.66
C -1.52 -0.94 -0.50
O 0.65 -1.36 -1.60
C 0.00 -2.39 -2.33
H -1.04 3.60 2.68
H -0.41 2.49 3.90
H -2.01 2.24 3.22
H 3.01 1.44 0.61
H 3.20 -0.84 -0.11
H 2.69 0.88 -1.70
H -1.91 -0.31 0.28
H -2.05 -0.73 -1.43
H -1.70 -1.98 -0.24
H 0.76 -2.79 -3.00
H -0.35 -3.18 -1.68
H -0.83 -2.00 -2.92

21
transition state, 52 kcal/mol above the reactant
C -1.62 1.76 2.51
C -0.68 1.42 1.41
C 0.51 1.02 1.20
C 1.11 0.19 0.27
Si 2.82 0.41 -0.43
C 0.16 -0.61 -0.41
C -1.22 -0.56 -0.12
O 0.66 -1.18 -1.54
C -0.15 -2.12 -2.23
H -1.97 2.78 2.42
H -1.16 1.63 3.48
H -2.50 1.11 2.45
H 3.54 1.37 0.43
H 3.55 -0.87 -0.44
H 2.77 0.94 -1.80
H -1.23 0.93 0.32
H -1.90 -0.93 -0.88
H -1.54 -0.78 0.89
H 0.51 -2.61 -2.93
H -0.57 -2.85 -1.54
H -0.95 -1.62 -2.78

21
product, 1 kcal/mol relative to the reactant
C -1.02 2.00 2.81
C -0.85 2.10 1.32
C -0.21 1.21 0.59
C 0.46 0.33 -0.12
Si 2.29 0.59 -0.39
C -0.20 -0.85 -0.72
C -1.41 -1.32 -0.40
O 0.65 -1.41 -1.63
C 0.19 -2.58 -2.29
H -0.56 2.86 3.30
H -0.57 1.10 3.19
H -2.08 2.00 3.07
H 2.68 1.76 0.42
H 3.05 -0.59 0.04
H 2.59 0.87 -1.81
H -1.27 2.95 0.81
H -1.85 -2.18 -0.87
H -1.98 -0.79 0.35
H 0.98 -2.87 -2.97
H -0.01 -3.37 -1.57
H -0.73 -2.37 -2.85

Bond lengths, start to saddle to product (Å; atoms in order): C7–H16 1.09, 1.55, 4.44; C2–H16 3.01, 1.32, 1.09


C=C(C)/C(C)=C(/O)S → C=C(C)C(C)=C=S.O (loss of water)

18
reactant, positions in Å
C 1.03 1.08 1.52
C 0.80 0.08 0.66
C 1.81 -1.03 0.45
C -0.44 -0.02 -0.12
C -1.22 -1.32 -0.04
C -0.85 0.98 -0.92
O -1.97 0.92 -1.71
S -0.03 2.53 -1.08
H 1.96 1.15 2.06
H 0.29 1.85 1.69
H 1.38 -2.00 0.70
H 2.69 -0.88 1.07
H 2.11 -1.07 -0.59
H -1.08 -1.77 0.94
H -0.89 -2.05 -0.78
H -2.29 -1.16 -0.16
H -2.32 0.03 -1.67
H -0.62 2.81 -2.25

18
transition state, 42 kcal/mol above the reactant
C 1.33 1.06 1.40
C 0.90 0.02 0.68
C 1.67 -1.27 0.64
C -0.36 0.06 -0.10
C -1.20 -1.19 -0.13
C -0.69 1.17 -0.76
O -1.99 1.14 -1.58
S -0.18 2.77 -1.08
H 2.26 1.01 1.95
H 0.77 1.99 1.44
H 1.09 -2.10 1.05
H 2.59 -1.18 1.21
H 1.93 -1.53 -0.39
H -1.34 -1.57 0.88
H -0.72 -1.98 -0.71
H -2.19 -1.00 -0.55
H -1.86 0.55 -2.34
H -1.67 2.20 -1.85

18
product, 11 kcal/mol relative to the reactant
C 1.73 1.06 1.60
C 1.19 0.04 0.91
C 1.78 -1.34 0.95
C -0.01 0.22 0.06
C -0.99 -0.91 -0.14
C -0.21 1.38 -0.54
O -3.16 0.62 -2.51
S -0.42 2.75 -1.24
H 2.62 0.92 2.19
H 1.28 2.04 1.59
H 1.08 -2.05 1.38
H 2.69 -1.35 1.54
H 2.02 -1.69 -0.06
H -1.38 -1.24 0.83
H -0.49 -1.77 -0.60
H -1.82 -0.61 -0.77
H -2.68 0.61 -3.34
H -2.91 1.45 -2.10

Bond lengths, start to saddle to product (Å; atoms in order): C6–O7 1.37, 1.53, 3.63; S8–H18 1.34, 1.77, 2.94; O7–H18 2.37, 1.14, 0.96


C[C@@H](S)[C@@](C)(O)CC#N → C=C=N.CC(=O)C(C)S

20
reactant, positions in Å
C -1.49 -1.48 0.41
C -1.27 -0.01 0.09
S -1.97 0.94 1.48
C 0.18 0.36 -0.24
C 0.66 -0.38 -1.48
O 0.15 1.76 -0.50
C 1.11 0.09 0.96
C 2.44 0.64 0.69
N 3.45 1.11 0.39
H -1.16 -2.11 -0.42
H -0.95 -1.78 1.31
H -2.55 -1.67 0.58
H -1.85 0.26 -0.80
H -1.66 2.15 1.00
H 1.64 -0.01 -1.77
H -0.03 -0.20 -2.30
H 0.74 -1.45 -1.30
H 1.03 2.04 -0.77
H 0.70 0.57 1.85
H 1.20 -0.98 1.15

20
transition state, 52 kcal/mol above the reactant
C -1.65 -1.22 0.39
C -1.28 0.21 0.06
S -1.54 1.24 1.53
C 0.10 0.43 -0.57
C 0.56 -0.56 -1.61
O 0.44 1.65 -0.76
C 1.35 -0.40 1.11
C 2.10 0.72 0.99
N 2.45 1.80 0.62
H -1.63 -1.84 -0.50
H -0.98 -1.65 1.13
H -2.66 -1.25 0.79
H -1.97 0.58 -0.71
H -0.97 2.34 1.03
H 1.60 -0.36 -1.85
H -0.03 -0.40 -2.52
H 0.45 -1.60 -1.30
H 1.58 1.97 -0.16
H 0.71 -0.46 1.97
H 1.74 -1.32 0.70

20
product, 34 kcal/mol relative to the reactant
C -1.71 -1.05 0.11
C -1.49 0.42 -0.26
S -1.73 1.42 1.23
C -0.16 0.69 -0.94
C 0.36 -0.36 -1.88
O 0.43 1.74 -0.78
C 1.70 -0.88 1.81
C 2.17 0.28 1.43
N 2.66 1.36 1.14
H -1.71 -1.68 -0.77
H -0.92 -1.39 0.79
H -2.67 -1.17 0.61
H -2.24 0.71 -1.00
H -1.04 2.48 0.79
H 1.20 0.04 -2.44
H -0.42 -0.70 -2.56
H 0.69 -1.22 -1.30
H 2.18 1.85 0.39
H 0.96 -0.93 2.60
H 2.09 -1.79 1.37

Bond lengths, start to saddle to product (Å; atoms in order): C4–C7 1.54, 2.25, 3.68; O6–H18 0.96, 1.33, 2.11; N9–H18 2.84, 1.18, 1.02